[R]C1=CC(=O)C=CC1=O with hydrogen cyanide ([4+2] cycloaddition): calculated barriers against R (gas phase, no zero-point energy; relative to separate molecules; closed-shell steps only; lowest routes found; from a machine-learned potential, ±0.04 eV)

R = fluoromethyl: C#N.O=C1C=CC(=O)C(CF)=C1 → O=C1C=CC2=C(CF)C1N=CO2

barrier, reaction energy (eV)
- methoxycarbonyl  2.39  1.82
- cyanomethyl  2.75  2.22
- propargyl  2.77  2.10
- fluoromethyl  2.77  2.14
- amino  2.95  2.33